Easiest reactions found, calculated (electronic energies, gas phase; products apart)

Reactions of CCC/C(=N\C)OC(N)CC

| product | barrier (kJ/mol) | reaction energy (kJ/mol) |
|---|---|---|
| C/C=C\N.CCCC(=O)NC | 164 ± 3 | +13 ± 3 |
| C=NC(=C)OC(N)CC.CC | 367 ± 3 | +140 ± 3 |
| C=C.CCC(N)O/C(C)=N/C | 402 ± 9 | +100 ± 3 |
| CC.CCC/C(=N\C)OC=N | 442 ± 3 | +83 ± 3 |

Reactions of C/C=N\c1cocc1O

| product | barrier (kJ/mol) | reaction energy (kJ/mol) |
|---|---|---|
| C=C/N=C1\COC=C1O | 191 ± 3 | +33 ± 3 |
| C.c1nc2cocc2o1 | 379 ± 3 | +48 ± 3 |